Calculated reactions (electronic energies, gas phase; relative to separate molecules; machine-learned potential, ±0.8 kcal/mol)

C/[CH:3]=[C:4]1\CC1Cl.C=[C:2](CCC)[BH2:1]>>C=[C:2](CCC)[C@H:3](C)[C@@:4]1([BH2:1])C[C@H]1Cl
broken B1–C2; formed B1–C4, C2–C3
Ea = 6 kcal/mol, ΔE -34 kcal/mol

B[C:1](CCC)=[CH2:2].C/[CH:3]=[C:4]1\CC1Cl>>B[C@:1]1(CCC)[CH2:2][C@H:3](C)[C@:4]12C[C@H]2Cl
formed C1–C4, C2–C3
Ea = 16 kcal/mol, ΔE -29 kcal/mol

B[C:1](CCC)=[CH2:2].C/[CH:3]=C1\C[CH:4]1Cl>>B[C@H:1](CCC)[CH2:2][C@H:3](C)C1=[C:4](Cl)C1
broken C4–H5; formed C1–H5, C2–C3
Ea = 32 kcal/mol, ΔE -5 kcal/mol